Calculated relative energies of isomers, kJ/mol (gas phase, no zero-point energy; best shapes found; machine-learned potential)

C=C1CSCOC1C < C=C(C)C(C)OC=S < C=CC(=C)CSCO
0, 9 ± 2, 50 ± 2

C=NC1OC[SiH2]1 < C=N/C=[SiH]\CO < C/N=C\OC=[SiH2]
0, 48 ± 2, 71 ± 2

N#CC1NOCS1 < [C-]#[N+]C1NOCS1 < N=C1[C]NOCS1 < C1ONC2N=C2S1
0, 85 ± 2, 136 ± 2, 175 ± 2

C=C(P)C(=O)[C@H](OC)[C@@H]([SiH3])S < C=C(P)C(O)(COC)C([SiH3])=S < C=C(P)[C@]1(O)[C@H](OC)[C@@]1([SiH3])S
0, 46 ± 3, 74 ± 3

CCC1C=C(CN)C=N1 < CCC1=CC(C=N)CN1 < CCC=C=C(C=N)CN < C/C=C\C1=C(CN)C1N
0, 14 ± 3, 117 ± 3, 202 ± 3

CC1=CCCNCC1=O < CC1=CCCN2CC12O < C=C(O)/C(C)=C\CC=N < C=CC(C)C(=O)CN=C
0, 69 ± 3, 71 ± 3, 75 ± 3

CC1=CC(=O)SC1 < CC1(C=C=O)CS1 < CC(=C=C=O)CS
0, 142 ± 2, 200 ± 2

NCCCC(=O)F < OC1(F)CCCN1 < N[C@H]1CC[C@@]1(O)F < NCC/C=C(/O)F
0, 6 ± 2, 81 ± 2, 103 ± 2

CCN(C)NC=S < CCN(C)/N=C/S < CC[NH+](C)/N=[C-]/S
0, 28 ± 2, 176 ± 2

C=C1CCC2(C)CC=C12 < C/C1=C/CCC#CCC1 < C=CC(=C)CCC#CC < C=C=C1CCC1(C)C=C < C=C=C(C)CCC#CC < C#C[C@]12CC[C@@]1(C)[C@H]2C
0, 18 ± 2, 35 ± 2, 70 ± 2, 86 ± 2, 87 ± 2